Computed reactions, easiest found (gas phase, electronic energies; reactants and products apart; closed-shell steps only)

C=C(O)/C(N)=C/B(C)N
- CB(N)C1CC(O)=C1N: barrier 44 ± 1 kcal/mol   energy change 14 ± 1 kcal/mol
- CB(N)/C=C(\N)C(C)=O: barrier 56 ± 1 kcal/mol   energy change -14 ± 1 kcal/mol
- C=C(O)C(=N)CB(C)N: barrier 58 ± 1 kcal/mol   energy change -5 ± 1 kcal/mol
- CB(N)[C@@H]1C(=N)[C@@]1(C)O: barrier 60 ± 1 kcal/mol   energy change 26 ± 1 kcal/mol
- C/C(O)=C(\N)C1CB1N: barrier 84 ± 1 kcal/mol   energy change 32 ± 1 kcal/mol

* * *

N#CS/C=C/Br
- C#CBr.N=C=S: barrier 64 ± 1 kcal/mol   energy change 34 ± 1 kcal/mol

* * *

C=C(CO)C(=O)S
- C=C(CO)C(O)=S: barrier 33 ± 1 kcal/mol   energy change 1 ± 1 kcal/mol
- CC1(CO)SC1=O: barrier 52 ± 2 kcal/mol   energy change 5 ± 1 kcal/mol
- C=C=C(O)S.C=O: barrier 59 ± 1 kcal/mol   energy change 56 ± 1 kcal/mol
- OCC1=C(S)OC1: barrier 61 ± 1 kcal/mol   energy change 35 ± 1 kcal/mol
- C=CCO.O=C=S: barrier 64 ± 1 kcal/mol   energy change -3 ± 1 kcal/mol
- C=CC(=O)S.C=O: barrier 95 ± 1 kcal/mol   energy change 22 ± 1 kcal/mol

* * *

CC(S)(CN)C(C)(C)C(O)=S
- CC(S)(CN)C(C)(C)C(=O)S: barrier 29 ± 1 kcal/mol   energy change -2 ± 1 kcal/mol
- CC1(CN)SC(=S)C1(C)C.O: barrier 51 ± 1 kcal/mol   energy change 7 ± 1 kcal/mol

* * *

N#CC(F)(F)F
- FC1=NC1(F)F: barrier 87 ± 1 kcal/mol   energy change 40 ± 1 kcal/mol

* * *

CC(O)(O)C(=O)N=O
- CC(=O)O.O=C=NO: barrier 24 ± 2 kcal/mol   energy change -20 ± 2 kcal/mol
- CC(=O)C(=O)N=O.O: barrier 45 ± 2 kcal/mol   energy change 11 ± 2 kcal/mol
- CC(O)(N=O)C(=O)O: barrier 46 ± 2 kcal/mol   energy change -21 ± 2 kcal/mol

* * *

FC1O[SiH2]1.NC(=O)C(=O)O
- N[SiH2]C(F)OC(=O)C(=O)O: barrier 20 ± 1 kcal/mol   energy change -21 ± 1 kcal/mol

* * *

O=COC1=C(CO)C1
- O=CC1(CO)CC1=O: barrier 49 ± 1 kcal/mol   energy change -17 ± 1 kcal/mol
- O=C=C(CO)CC=O: barrier 50 ± 1 kcal/mol   energy change -33 ± 1 kcal/mol
- O=COCC#CCO: barrier 50 ± 1 kcal/mol   energy change -18 ± 1 kcal/mol
- O=CC1=C(OCO)C1: barrier 57 ± 1 kcal/mol   energy change 2 ± 1 kcal/mol
- C=O.O=C1C/C1=C/O: barrier 65 ± 1 kcal/mol   energy change 19 ± 1 kcal/mol
- C/C(OC=O)=C1/CO1: barrier 72 ± 1 kcal/mol   energy change -12 ± 1 kcal/mol
- C=O.O=C1C=C1CO: barrier 73 ± 1 kcal/mol   energy change 19 ± 1 kcal/mol
- O=C=O.OCC1=CC1: barrier 80 ± 1 kcal/mol   energy change -20 ± 1 kcal/mol

* * *

CC(=N)OC(C)(C)N
- CC(C)=N.CC(N)=O: barrier 20 ± 1 kcal/mol   energy change 3 ± 1 kcal/mol
- C=C(C)N.CC(N)=O: barrier 34 ± 1 kcal/mol   energy change 7 ± 1 kcal/mol
- CC(=N)N.CC(C)=O: barrier 54 ± 1 kcal/mol   energy change 9 ± 1 kcal/mol
- C=C=N.CC(C)(N)O: barrier 90 ± 1 kcal/mol   energy change 38 ± 1 kcal/mol
- C.CC(C)(N)OC#N: barrier 108 ± 1 kcal/mol   energy change 20 ± 1 kcal/mol

* * *

C=C(O)SC/C(C)=N\C
- C=C1OC(C)(NC)CS1: barrier 27 ± 1 kcal/mol   energy change -13 ± 1 kcal/mol
- C/N=C(/C)CSC(C)=O: barrier 50 ± 1 kcal/mol   energy change -21 ± 1 kcal/mol
- C=C(CSC(=C)O)NC: barrier 66 ± 1 kcal/mol   energy change -1 ± 1 kcal/mol

* * *

C/C(=C\N(C)F)CN
- C=C(/C=N/C)CN.F: barrier 29 ± 1 kcal/mol   energy change -36 ± 1 kcal/mol
- C=N/C=C(\C)CN.F: barrier 37 ± 1 kcal/mol   energy change -34 ± 1 kcal/mol

* * *

C=NN(C)C(N)CF
- C#N.CNC(N)CF: barrier 61 ± 1 kcal/mol   energy change -10 ± 1 kcal/mol
- C/N=N\C.N/C=C\F: barrier 65 ± 1 kcal/mol   energy change 29 ± 1 kcal/mol
- C/N=N\C.N/C=C/F: barrier 65 ± 1 kcal/mol   energy change 33 ± 1 kcal/mol
- C=NN(C)C(=C)N.F: barrier 69 ± 1 kcal/mol   energy change 7 ± 1 kcal/mol